Loss of formaldehyde, calculated (electronic energies, gas phase; products apart; closed-shell steps only; from a machine-learned potential)

(barrier, reaction energy; eV)
CN[C@@H](Cl)[C@H](CCO)C(C)C>>C=O.CN[C@@H](Cl)[C@H](C)C(C)C  4.32 ± 0.09  0.72 ± 0.03
C=C(NCC)C(C)CO>>C=C(CC)NCC.C=O  4.19 ± 0.03  0.90 ± 0.03
C[Si](C)(C)[C@@H]1CC[C@H](CO)C1>>C=O.C[Si](C)(C)C1CCCC1  4.04 ± 0.03  0.86 ± 0.03
COC(C)(CS)PCO>>C=O.COC(C)(P)CS  2.41 ± 0.03  0.87 ± 0.03
C/C=C(\NC(=O)O)C(=O)OC>>C=O.CCC(=C=O)NC(=O)O  3.20 ± 0.03  1.87 ± 0.03
COC(=C=NCO)C(=N)Cl>>C=O.COC(C#N)C(=N)Cl  1.26 ± 0.03  -0.09 ± 0.03
CC1(C)CC=C1CO>>C=O.CC1(C)C=CC1  4.01 ± 0.02  0.94 ± 0.01
C=C([SiH3])C(C)([SiH3])OC>>C/C([SiH3])=C(\C)[SiH3].C=O  2.04 ± 0.03  0.38 ± 0.03
CSC(C)(C)C#C/C=C/CO>>C=CC#CC(C)(C)SC.C=O  3.28 ± 0.09  0.86 ± 0.03
C=C1CC1(CO)CCC>>C=O.CCCC1=C(C)C1  2.33 ± 0.02  1.30 ± 0.02
OCC[C@@H]1CC[C@H](CO)C1>>C=O.OCCC1CCCC1  4.03 ± 0.02  0.87 ± 0.02
CS[C@@H]1CC[C@@H](CCO)C1>>C=O.CS[C@@H]1CC[C@@H](C)C1  4.02 ± 0.03  0.78 ± 0.03
O=C1CN(CO)CS1>>C=O.O=C1CNCS1  1.98 ± 0.02  0.95 ± 0.02
N#C[C@@H]1CC[C@H](CO)C1>>C=O.N#CC1CCCC1  4.16 ± 0.03  0.88 ± 0.03